Loss of hydrogen bromide: 12 computed examples (gas phase, no zero-point energy; products apart; closed-shell steps only; from a machine-learned potential)

reaction energy, barrier in kJ/mol
- O=CBr → Br.[C-]#[O+]: -3 ± 1, 148 ± 1
- O=C1CC=CC(Br)C1 → Br.O=C1C=CC=CC1: 58 ± 2, 155 ± 2
- COCC(C)(Br)C[SiH3] → Br.C=C(C[SiH3])COC: 95 ± 2, 187 ± 2
- C=NCC(O)(Br)C(C)C → Br.C=NCC(=O)C(C)C: 58 ± 3, 123 ± 3
- C=C(S)C(O)Br → Br.C=C1SC1O: 112 ± 2, 176 ± 2
- OC1C/C(=C(/S)Br)O1 → Br.OC1CC(=C=S)O1: 120 ± 2, 227 ± 2
- C=C(S)C(O)Br → Br.C=C(S)C=O: 37 ± 2, 125 ± 2
- NN1CSPN1OBr → Br.NN1CSP=[N+]1[O-]: -77 ± 2, 169 ± 3
- C=C(S)C(O)Br → Br.OC1C=C1S: 205 ± 2, 267 ± 2
- C[C@H](F)[C@]1([C@](C)(S)Br)C=CS1 → Br.CC(=S)[C@@]1([C@H](C)F)C=CS1: 50 ± 3, 155 ± 3
- CC/C(S)=C(\O)Br → Br.CCC(S)=C=O: 44 ± 2, 195 ± 2
- COCC(C)(Br)C[SiH3] → Br.COC/C(C)=C/[SiH3]: 91 ± 2, 195 ± 2